Isomers by computed energy, kJ/mol (gas phase, electronic energies; best shapes found; machine-learned potential, ±2 kJ/mol)

| isomer | energy |
|---|---|
| CCC(OC)/C(C)=C\S | 0 |
| CC[C@@H]1OC[C@@]1(C)CS | 2 |
| CC[C@@H](OC)[C@@H](C)C=S | 13 |

---

| isomer | energy |
|---|---|
| COC1(C)CBN1 | 0 |
| CC1(N)CBCO1 | 45 |
| COC1(N)CBC1 | 141 |